Calculated start, saddle point and product (gas phase, no zero-point energy; ±0.6 kcal/mol)

C1SP2CN1N=NO2 → C=NCSP=O.N#N (loss of nitrogen)

12
reactant, positions in Å
C -0.313 -0.351 -1.350
S -1.138 1.296 -0.951
P -0.085 1.604 0.822
C 1.143 0.289 0.385
N 0.363 -0.798 -0.171
N -0.626 -1.358 0.708
N -1.081 -0.780 1.693
O -0.803 0.613 1.953
H -1.077 -1.063 -1.646
H 0.405 -0.180 -2.145
H 1.669 -0.037 1.280
H 1.855 0.613 -0.371

12
transition state, 6.6 kcal/mol above the reactant
C -0.296 -0.334 -1.369
S -1.114 1.280 -0.972
P -0.081 1.610 0.864
C 1.144 0.265 0.389
N 0.461 -0.825 -0.235
N -0.705 -1.421 0.750
N -1.118 -0.953 1.726
O -0.839 0.857 2.013
H -1.056 -1.059 -1.645
H 0.406 -0.192 -2.189
H 1.717 -0.069 1.250
H 1.793 0.691 -0.375

12
product, -72.6 kcal/mol relative to the reactant
C -0.088 -0.043 -1.070
S -1.367 1.136 -0.503
P -0.587 1.830 1.324
C 2.030 -0.231 -0.177
N 0.792 -0.446 -0.000
N -1.929 -2.348 0.766
N -1.881 -1.996 1.803
O -1.607 2.744 1.865
H -0.644 -0.916 -1.409
H 0.437 0.406 -1.918
H 2.725 -0.526 0.601
H 2.432 0.239 -1.077

Changing bonds at start, saddle and product (Å; atoms numbered as listed): P3–C4 1.85, 1.88, 3.65; N5–N6 1.44, 1.64, 3.41; N7–O8 1.44, 1.85, 4.75


CC/C(O)=C/O → CCC=C=O.O (loss of water)

14
reactant, positions in Å
C -1.679 0.393 -0.965
C -0.902 -0.586 -0.087
C 0.540 -0.235 0.018
O 1.202 -0.244 -1.174
C 1.164 0.090 1.152
O 2.493 0.485 1.081
H -2.722 0.094 -1.044
H -1.255 0.426 -1.966
H -1.641 1.398 -0.546
H -1.324 -0.615 0.917
H -0.981 -1.592 -0.504
H 2.114 0.007 -0.990
H 0.666 0.130 2.108
H 2.975 0.101 1.814

14
transition state, 66.8 kcal/mol above the reactant
C -1.790 0.224 -0.901
C -1.003 -0.726 -0.017
C 0.556 -0.258 -0.154
O 1.118 -0.209 -1.226
C 0.666 -0.240 1.184
O 2.889 0.820 0.847
H -2.825 -0.108 -0.967
H -1.363 0.254 -1.900
H -1.781 1.233 -0.491
H -1.407 -0.765 0.995
H -0.969 -1.749 -0.387
H 2.732 0.595 -0.079
H 0.297 0.600 1.759
H 3.532 0.178 1.150

14
product, 6.0 kcal/mol relative to the reactant
C -2.435 0.258 -0.424
C -1.288 -0.608 0.084
C 1.049 -0.161 -0.605
O 1.964 -0.445 -1.273
C 0.017 0.146 0.140
O 3.836 0.562 0.827
H -3.373 -0.296 -0.415
H -2.241 0.592 -1.441
H -2.559 1.142 0.201
H -1.523 -0.980 1.082
H -1.174 -1.484 -0.553
H 3.692 -0.012 0.072
H 0.148 0.994 0.797
H 4.537 0.142 1.324

Changing bonds at start, saddle and product (Å; atoms numbered as listed): C2–C3 1.49, 1.63, 2.48; O4–H12 0.96, 2.14, 2.23; C5–O6 1.39, 2.49, 3.90; C2–C5 2.50, 2.11, 1.51; O6–H12 2.16, 0.97, 0.96


CCC(CC)C(=N)N → CCC(C#N)CC.N (loss of ammonia)

22
reactant, positions in Å
C -1.204 -2.159 -1.073
C -0.039 -1.630 -0.249
C -0.276 -0.213 0.286
C -0.333 0.835 -0.830
C -0.552 2.248 -0.307
C 0.757 0.140 1.328
N 0.388 0.320 2.539
N 2.064 0.175 0.875
H -2.130 -2.122 -0.499
H -1.353 -1.583 -1.985
H -1.033 -3.195 -1.364
H 0.876 -1.648 -0.846
H 0.132 -2.293 0.601
H -1.227 -0.198 0.821
H 0.583 0.793 -1.428
H -1.144 0.571 -1.510
H -0.665 2.957 -1.126
H 0.283 2.576 0.312
H -1.449 2.293 0.309
H 1.186 0.533 3.137
H 2.731 0.639 1.468
H 2.201 0.347 -0.106

22
transition state, 64.3 kcal/mol above the reactant
C -1.293 -1.984 -1.284
C -0.190 -1.599 -0.304
C -0.398 -0.225 0.342
C -0.328 0.917 -0.672
C -0.523 2.289 -0.042
C 0.577 -0.027 1.464
N 0.577 0.004 2.699
N 2.124 0.198 1.052
H -2.268 -1.939 -0.799
H -1.318 -1.323 -2.148
H -1.147 -2.999 -1.648
H 0.776 -1.612 -0.818
H -0.137 -2.346 0.489
H -1.380 -0.214 0.823
H 0.635 0.870 -1.190
H -1.092 0.759 -1.434
H -0.478 3.076 -0.792
H 0.235 2.497 0.714
H -1.492 2.349 0.455
H 1.971 0.199 2.277
H 2.345 1.069 0.572
H 2.602 -0.574 0.596

22
product, 1.9 kcal/mol relative to the reactant
C -1.325 -1.943 -1.255
C -0.400 -1.583 -0.100
C -0.749 -0.229 0.536
C -0.533 0.955 -0.413
C -0.872 2.296 0.221
C 0.055 -0.049 1.751
N 0.721 0.088 2.687
N 2.973 0.080 0.153
H -2.369 -1.922 -0.939
H -1.212 -1.259 -2.093
H -1.107 -2.945 -1.618
H 0.637 -1.544 -0.434
H -0.462 -2.354 0.669
H -1.796 -0.245 0.852
H 0.505 0.936 -0.746
H -1.162 0.796 -1.289
H -0.728 3.107 -0.492
H -0.240 2.494 1.085
H -1.910 2.322 0.551
H 2.639 0.049 1.109
H 3.445 0.968 0.044
H 3.688 -0.630 0.072

Changing bonds at start, saddle and product (Å; atoms numbered as listed): C6–N8 1.38, 1.62, 3.33; N7–H20 1.02, 1.47, 2.48; N8–H20 2.45, 1.23, 1.01